Calculated relative energies of isomers, kcal/mol (electronic energies, gas phase; best shapes found; ±0.6 kcal/mol)

isomer,energy
CC(=C=C=O)[SiH2]Cl,0.0
C=C(Cl)[SiH2]C=C=O,8.3
CC1=C(C(=O)Cl)[SiH2]1,24.4
CC1(Cl)[SiH2]C1=C=O,30.5
C=C(Cl)[SiH2]C#CO,38.7
C[C@@]1(Cl)[SiH-][C@@H]1C#[O+],40.5

---

isomer,energy
C=C(C=O)C/C(C)=C(/C)CBr,0.0
C=C1COC(C)(Br)CC(=C)C1,0.1
C=C1COC(C)(CBr)C(=C)C1,4.5
C=C(CO)CC(=C)C(=C)CBr,14.8
C#CCOC(C)(CBr)C(=C)C,40.3

---

isomer,energy
CC[C@@H](O)[C@@](N)(O)C=O,0.0
CC[C@H]1O[C@H](O)[C@]1(N)O,10.4
CC[C@@H](O)[C@]1(O)N[C@H]1O,20.2

---

isomer,energy
CCC#CC(=O)Br,0.0
CCC(Br)=C=C=O,3.6
CCC(=O)C#CBr,12.1
CCC1=C(Br)C1=O,13.1
C/C=C(/O)C#CBr,20.2

---

isomer,energy
C[C@@]1(Cl)CCC[C@H](O)N1,0.0
C[C@@]1(Cl)CCC[C@@H]1NO,42.4
CCCC(C)(Cl)/C=N/O,47.3
CC(Cl)CCC/C=N\O,47.4

---

isomer,energy
C/C(C=O)=N/C=C=N,0.0
C/C(=C/O)N=C=C=N,16.6
C/C(C=O)=N/C1C=N1,16.7